Calculated reactions, lowest barriers found (gas phase, no zero-point energy; reactants and products apart; ±0.8 kcal/mol)

reactant: O=C=C=C(S)CPS
product: C=C(S)C=C=O.P=S
barrier: 14.0 kcal/mol
reaction energy: 12.4 kcal/mol

reactant: O=C=C=C(S)CPS
product: O=C=CC(=S)CPS
barrier: 24.7 kcal/mol
reaction energy: -19.9 kcal/mol

reactant: O=C=C=C(S)CPS
product: OC#CC(=S)CPS
barrier: 46.4 kcal/mol
reaction energy: 16.5 kcal/mol

* * *

reactant: C=C(C)C(N)=S.OC1CC1=S
product: C=C(CS[C@@H]1C[C@H]1O)C(N)=S
barrier: 13.6 kcal/mol
reaction energy: -34.5 kcal/mol

reactant: C=C(C)C(N)=S.OC1CC1=S
product: C[C@@H](CSC1=C[C@@H]1O)C(N)=S
barrier: 32.1 kcal/mol
reaction energy: -20.1 kcal/mol

reactant: C=C(C)C(N)=S.OC1CC1=S
product: C=C(C)[C@@](N)(S)O[C@H]1CC1=S
barrier: 39.4 kcal/mol
reaction energy: 2.6 kcal/mol

* * *

reactant: CC1C=[S+][BH2-]C1.NC1(Br)C=CC1
product: C[C@@H]1CBS[C@H]1[C@@H]1CC[C@@]1(N)Br
barrier: 13.5 kcal/mol
reaction energy: -69.7 kcal/mol

reactant: CC1C=[S+][BH2-]C1.NC1(Br)C=CC1
product: CC1C[BH-]2C1[S+]2C1CCC1(N)Br
barrier: 27.9 kcal/mol
reaction energy: -24.1 kcal/mol